Calculated reactions, lowest barriers found (electronic energies, gas phase; reactants and products apart; closed-shell steps only; machine-learned potential)

Start: C=c1onc/c1=C\C.OC1=CC1CF

| product | barrier (kcal/mol) | reaction energy (kcal/mol) |
|---|---|---|
| C[C@@H]1c2cnoc2C[C@H]2[C@@H](CF)[C@@]12O | 13 ± 1 | -80 ± 1 |
| C=C1ON=C[C@@]1(CC)[C@@H]1C(=O)[C@@H]1CF | 29 ± 1 | -35 ± 1 |

Start: CONC1CO1.O/C=C1\CCS1

| product | barrier (kcal/mol) | reaction energy (kcal/mol) |
|---|---|---|
| CON([C@@H]1CO1)[C@]1(CO)CCS1 | 60 ± 2 | -24 ± 1 |

Start: NCOCSCC(N)=O

| product | barrier (kcal/mol) | reaction energy (kcal/mol) |
|---|---|---|
| N=C(O)CSCOCN | 48 ± 1 | +10 ± 1 |
| C=N.NC(=O)CSCO | 50 ± 1 | +17 ± 1 |
| N.NCOCSC=C=O | 80 ± 1 | +40 ± 1 |
| CSCOCN.N=C=O | 94 ± 1 | +17 ± 1 |
| NCOCSC(=O)CN | 100 ± 1 | +11 ± 1 |

Start: CCC1=CCC(Cl)(N=O)C1

| product | barrier (kcal/mol) | reaction energy (kcal/mol) |
|---|---|---|
| CC[C@@]12C=C[C@@](Cl)(C1)NO2 | 36 ± 1 | -1 ± 1 |
| C=CC1(CC)CC(Cl)=NO1 | 43 ± 1 | -6 ± 1 |
| CCC1=CCC(N=O)=C1.Cl | 59 ± 2 | +10 ± 1 |
| CCC1=CC=C(N=O)C1.Cl | 59 ± 2 | +9 ± 1 |

Start: OC1[C]N=C(Br)C1

| product | barrier (kcal/mol) | reaction energy (kcal/mol) |
|---|---|---|
| OC1=CN=C(Br)C1 | 10 ± 2 | -65 ± 2 |
| C=C(Br)N=C=CO | 13 ± 2 | -29 ± 2 |

Start: C=C=C1OCC(C)(F)O1

| product | barrier (kcal/mol) | reaction energy (kcal/mol) |
|---|---|---|
| C=CC(=O)OCC(=C)F | 53 ± 1 | -24 ± 1 |
| C=C=C1OC=C(C)O1.F | 59 ± 1 | +20 ± 1 |
| C=C=C(F)OCC(C)=O | 74 ± 1 | +12 ± 1 |
| C=C=C(O)OCC(=C)F | 76 ± 1 | +20 ± 1 |